Computed barriers and reaction energies (gas phase, electronic energies; products apart; closed-shell steps only; from a machine-learned potential)

reactant: COC1=CC[O:1][C:2]1(C)[CH3:3]
product: CO/C(=C/C[OH:1])[C:2](C)=[CH2:3]
bonds: broken O1–C2, C3–H4; formed O1–H4
reaction energy: 62 ± 2 kJ/mol
barrier: 285 ± 2 kJ/mol

reactant: COC1=C[CH2:1]O[C:2]1(C)[CH3:3]
product: COc1c[cH:1]o[c:2]1C.[CH4:3]
bonds: broken C1–H4, C2–C3; formed C3–H4
reaction energy: 33 ± 2 kJ/mol
barrier: 320 ± 2 kJ/mol

reactant: CO[C:1]1=[CH:2]COC1(C)[CH3:3]
product: CO[C@:1]12[C@](C)(OC[CH2:2]1)[CH2:3]2
bonds: broken C3–H4; formed C1–C3, C2–H4
reaction energy: 60 ± 2 kJ/mol
barrier: 365 ± 2 kJ/mol

---

reactant: C1C[N:2]([SH:1])[CH:3]([Br:4])O1
product: C1C[N:2]=[CH:3]O1.[SH:1][Br:4]
bonds: broken S1–N2, C3–Br4; formed S1–Br4
reaction energy: 24 ± 2 kJ/mol
barrier: 255 ± 9 kJ/mol

reactant: S[N:1]1[CH2:2]CO[CH:3]1[Br:4]
product: S/[N:1]=[CH:3]/OC[CH2:2][Br:4]
bonds: broken N1–C2, C3–Br4; formed C2–Br4
reaction energy: 23 ± 2 kJ/mol
barrier: 277 ± 2 kJ/mol

reactant: SN1CC[O:1][CH:2]1Br
product: SN(CC[OH:1])[C:2]Br
bonds: broken O1–C2, C2–H3; formed O1–H3
reaction energy: 167 ± 2 kJ/mol
barrier: 288 ± 2 kJ/mol

reactant: Br[CH:4]1[N:2]([SH:1])CC[O:3]1
product: Br/[CH:4]=[N:2]/CC[O:3][SH:1]
bonds: broken S1–N2, O3–C4; formed S1–O3
reaction energy: 90 ± 2 kJ/mol
barrier: 342 ± 3 kJ/mol